Calculated reactions (gas phase, electronic energies; relative to separate molecules; closed-shell steps only; from a machine-learned potential, ±0.6 kcal/mol)

# Cl/C=C/CCl.O=[O+][O-]
* ClC[C@H]1OOO[C@@H]1Cl, barrier 3 kcal/mol  ([3+2] cycloaddition)

* * *

# C=C=C1CCN=C/C1=C\PC
* C=CC1=C(/C=P\C)C=NCC1, barrier 53 kcal/mol  ([1,5] hydrogen shift)
* C=C=C1CC=NC=C1CPC, barrier 68 kcal/mol  ([1,5] hydrogen shift)

* * *

# F.FC(F)/C=C/CCl
* FC(F)CC(F)CCl, barrier 47 kcal/mol  (addition)
* Cl.FC/C=C/C(F)F, barrier 52 kcal/mol
* FC(F)C(F)CCCl, barrier 53 kcal/mol  (addition)

* * *

# C#C[C@]1(C)N[C@@H]1O
* C=C=C(C)NC=O, barrier 31 kcal/mol
* C#CC(C)(N)C=O, barrier 45 kcal/mol
* C#CC1(C)C=N1.O, barrier 63 kcal/mol  (loss of water)
* C#CC(=C)C(N)O, barrier 64 kcal/mol

* * *

# ClC/C=C/c1ccncc1.c1cc[nH]c1
* Cl/C=C/[C@H](c1ccncc1)[C@H]1CC=CN1, barrier 43 kcal/mol  (addition)
* ClC[C@H](Cc1ccncc1)[C@@H]1C=CN=C1, barrier 50 kcal/mol  (addition)
* ClC/C(=C/c1ccncc1)C1C=CCN1, barrier 60 kcal/mol  (addition)

* * *

# C=C(C)CN(C)OC(C)C
* C=C(C)/C=N/C.CC(C)O, barrier 60 kcal/mol
* C=C(C)CN(C)O.C=CC, barrier 72 kcal/mol  (loss of propene)
* CN1CC(C)(C)C(C)(C)O1, barrier 90 kcal/mol